Easiest reactions found, calculated (electronic energies, gas phase; reactants and products apart; closed-shell steps only)

reaction, barrier, reaction energy (eV)
CC1COC(C(=N)F)=N1 >> CC(C)=NC(=O)C(=N)F  2.78 ± 0.03  -0.11 ± 0.03
Cl/C=N\Cl.NC1C=C1CBr >> Cl.Cl/N=C\NC1C=C1CBr  0.57 ± 0.03  -0.48 ± 0.03
Cl/C=N\Cl.NC1C=C1CBr >> ClN[C@H](Cl)N[C@@H]1C=C1CBr  1.54 ± 0.03  -0.69 ± 0.03
Cl/C=N\Cl.NC1C=C1CBr >> NC1=CC1(CBr)N(Cl)CCl  1.67 ± 0.03  -0.97 ± 0.03
C=COC(C)(C=O)CC >> C/C=C(\C)C=O.CC=O  1.73 ± 0.02  -0.02 ± 0.02
C=COC(C)(C=O)CC >> C=C(C=O)CC.CC=O  1.89 ± 0.02  0.11 ± 0.02
C=COC(C)(C=O)CC >> CC/C(C)=C/OCC=O  1.93 ± 0.02  0.14 ± 0.02
C=COC(C)(C=O)CC >> CC=O.CCC(C)=C=O  2.65 ± 0.02  0.27 ± 0.02
C=COC(C)(C=O)CC >> C=C.C=CO/C(C)=C\O  2.66 ± 0.02  1.44 ± 0.02
C=COC(C)(C=O)CC >> C/C=C(/C)C=O.C=CO  2.78 ± 0.02  0.49 ± 0.02
C=COC(C)(C=O)CC >> CC[C@]1(C)O[C@@H](C)C1=O  3.00 ± 0.02  -0.43 ± 0.02
C#CC(=C=N)C(C)C >> C=C=C(C#N)C(C)C  2.42 ± 0.02  -1.13 ± 0.02
C#CC(=C=N)C(C)C >> C#CC1(C(C)C)C=N1  2.72 ± 0.02  0.78 ± 0.02
C#CC(=C=N)C(C)C >> C#CC(C=N)=C(C)C  2.87 ± 0.03  -0.49 ± 0.02
C=CNCC#N.OC1=NCNO1 >> N#CC/N=C/CC1(O)NCNO1  1.09 ± 0.04  -0.85 ± 0.04
C=CNCC#N.OC1=NCNO1 >> N#CCNCCC1(O)N=CNO1  1.83 ± 0.04  -1.01 ± 0.04
C=CNCC#N.OC1=NCNO1 >> C=CNCC(=N)OC1=NCNO1  1.95 ± 0.04  -0.25 ± 0.04
CC/N=C(\C)O.SC1=COCC1 >> CCN([C@H]1OCCC1=S)[C@H](C)O  1.67 ± 0.04  -0.37 ± 0.04
CC/N=C(\C)O.SC1=COCC1 >> CCN[C@](C)(O)[C@H]1OCC=C1S  1.76 ± 0.04  -0.53 ± 0.04
C[C@](O)(S)[C@@]1(Br)CCCO1 >> Br.CC(O)(S)C1=CCCO1  1.33 ± 0.03  0.94 ± 0.03
C[C@](O)(S)[C@@]1(Br)CCCO1 >> CC(=S)C1(Br)CCCO1.O  1.63 ± 0.03  0.49 ± 0.03
C[C@](O)(S)[C@@]1(Br)CCCO1 >> CC(=O)C1(Br)CCCO1.S  2.14 ± 0.03  0.38 ± 0.03
C[C@](O)(S)[C@@]1(Br)CCCO1 >> C[C@](O)(S)[C@H]1OCC[C@H]1Br  2.47 ± 0.03  0.35 ± 0.03
C[C@](O)(S)[C@@]1(Br)CCCO1 >> C=C(O)C1(Br)CCCO1.S  2.69 ± 0.03  0.87 ± 0.03
C=N/C=C1/C(=N)C1CO >> N=C=C1C=NCC1CO  1.32 ± 0.03  -1.78 ± 0.03
C=N/C=C1/C(=N)C1CO >> C/N=C\C(=C=N)/C=C/O  2.25 ± 0.03  -0.96 ± 0.03
C=N/C=C1/C(=N)C1CO >> N=C1C2=CNCOCC12  2.46 ± 0.03  -0.27 ± 0.03
C=N/C=C1/C(=N)C1CO >> C=N[C@H]1OC[C@@H]2C(N)=C21  2.53 ± 0.03  0.32 ± 0.03
C=N/C=C1/C(=N)C1CO >> C=N/C=C(/C#N)CCO  2.77 ± 0.03  -2.02 ± 0.03
C=N/C=C1/C(=N)C1CO >> C=N/C=C/C(=N)/C=C/O  2.88 ± 0.03  -1.44 ± 0.03
CCCC(C)=C=C1CN1 >> C=[NH+][C-]=C=C(C)CCC  1.80 ± 0.09  0.94 ± 0.03
CCCC(C)=C=C1CN1 >> CC/C=C(/C)C#CCN  2.35 ± 0.03  -1.05 ± 0.03
CCCC(C)=C=C1CN1 >> C=C(C#CCN)CCC  2.36 ± 0.03  -0.94 ± 0.03
CO[C@H](C=N)[C@H](O)F >> CO/C=C/N.O=CF  1.24 ± 0.02  0.56 ± 0.02
CO[C@H](C=N)[C@H](O)F >> COC(C=N)C=O.F  2.13 ± 0.02  0.64 ± 0.02
CO[C@H](C=N)[C@H](O)F >> CO/C(C=N)=C\O.F  2.39 ± 0.02  0.55 ± 0.02
CO[C@H](C=N)[C@H](O)F >> C=O.N/C=C/C(O)F  2.40 ± 0.03  0.49 ± 0.02
CO[C@H](C=N)[C@H](O)F >> CO/C(=C/N)C(O)F  2.90 ± 0.02  0.15 ± 0.02
CO[C@H](C=N)[C@H](O)F >> CO.N=C/C=C(/O)F  3.60 ± 0.02  0.67 ± 0.02
CC[C@H](C)[C@@H](C)P(C)O >> CCC(C)/C(C)=P\C.O  2.87 ± 0.03  1.36 ± 0.03
CC[C@H](C)[C@@H](C)P(C)O >> C=P[C@H](C)[C@@H](C)CC.O  2.90 ± 0.03  1.60 ± 0.03
CC[C@H](C)[C@@H](C)P(C)O >> CCC(C)CC.CP=O  3.09 ± 0.03  0.90 ± 0.03
CC[C@H](C)[C@@H](C)P(C)O >> C=CCC.CCP(C)O  4.76 ± 0.03  0.99 ± 0.03
C=C(C)C#C[SiH]1CC1 >> C=C(C)C1=C[Si]12CC2  2.64 ± 0.02  0.55 ± 0.02